Computed reactant, transition state and product (gas phase, electronic energies; machine-learned potential, ±0.6 kcal/mol)

O/N=C1\CC=C(F)C1 → [O-]/[NH+]=C1\CC=C(F)C1 ([1,2] hydrogen shift)

14
reactant, positions in Å
O 1.2 -0.3 -2.4
N 0.9 0.8 -1.5
C 0.3 0.3 -0.5
C -0.1 -1.1 -0.2
C -0.7 -1.0 1.2
C -0.8 0.3 1.5
F -1.3 0.7 2.7
C -0.2 1.3 0.6
H 1.7 0.2 -3.1
H -0.7 -1.5 -1.0
H 0.8 -1.7 -0.2
H -1.1 -1.8 1.7
H 0.6 1.8 1.0
H -0.9 2.0 0.3

14
transition state, 56.8 kcal/mol above the reactant
O 1.3 -0.4 -2.6
N 0.9 0.6 -1.6
C 0.3 0.3 -0.5
C -0.1 -1.2 -0.2
C -0.7 -1.0 1.2
C -0.8 0.3 1.5
F -1.3 0.8 2.6
C -0.1 1.2 0.5
H 1.4 0.9 -2.5
H -0.7 -1.6 -1.0
H 0.8 -1.8 -0.2
H -1.1 -1.8 1.7
H 0.7 1.8 1.0
H -0.9 1.9 0.2

14
product, 12.6 kcal/mol relative to the reactant
O 1.3 -0.5 -2.6
N 0.9 0.4 -1.7
C 0.3 0.2 -0.6
C -0.1 -1.2 -0.2
C -0.7 -1.0 1.2
C -0.7 0.3 1.4
F -1.2 0.9 2.6
C -0.1 1.2 0.4
H 1.2 1.4 -1.9
H -0.8 -1.7 -0.9
H 0.8 -1.9 -0.1
H -1.1 -1.8 1.8
H 0.8 1.7 0.8
H -0.8 1.9 0.0

Changing bonds at start, saddle and product (Å; atoms numbered as listed): O1-H9 0.96, 1.30, 1.96; N2-H9 1.86, 1.12, 1.02